Computed reactant, transition state and product (gas phase, no zero-point energy; from a machine-learned potential, ±0.5 kcal/mol)

C=C1[C@H](CC)[C@H](F)[C@]1(O)Br → Br.C=C1C(=O)[C@@H](F)[C@H]1CC (loss of hydrogen bromide)

Reactant (Å):
C 1.84 -1.56 0.65
C 0.89 -0.64 0.66
C -0.42 -0.43 -0.08
C -0.30 0.12 -1.50
C -1.66 0.30 -2.16
C -0.80 0.60 1.02
F -1.28 1.81 0.60
C 0.65 0.56 1.55
O 0.72 0.44 2.92
Br 1.71 2.10 0.93
H 2.70 -1.49 1.31
H 1.80 -2.40 -0.03
H -1.07 -1.31 -0.08
H 0.23 1.07 -1.47
H 0.31 -0.57 -2.07
H -2.18 -0.66 -2.22
H -1.56 0.69 -3.16
H -2.29 0.98 -1.59
H -1.47 0.20 1.78
H 1.63 0.25 3.16

Transition state (Å), 31.7 kcal/mol above it:
C 1.71 -1.71 0.78
C 0.77 -0.77 0.72
C -0.50 -0.54 -0.09
C -0.31 0.22 -1.40
C -1.62 0.47 -2.11
C -1.00 0.34 1.11
F -1.51 1.57 0.86
C 0.42 0.29 1.64
O 0.90 0.84 2.68
Br 2.58 1.79 0.59
H 2.51 -1.65 1.50
H 1.71 -2.55 0.09
H -1.11 -1.43 -0.25
H 0.22 1.16 -1.19
H 0.36 -0.37 -2.03
H -2.13 -0.47 -2.34
H -1.46 1.00 -3.05
H -2.29 1.08 -1.51
H -1.67 -0.21 1.77
H 1.87 1.04 2.44

Product (Å), at +3.8 kcal/mol:
C 1.95 -1.22 0.23
C 0.82 -0.56 0.49
C -0.61 -0.58 -0.05
C -0.75 0.12 -1.39
C -2.19 0.14 -1.89
C -1.03 0.29 1.18
F -1.76 1.41 0.93
C 0.47 0.50 1.47
O 1.07 1.27 2.17
Br 4.40 1.14 2.20
H 2.86 -0.99 0.76
H 1.99 -1.99 -0.53
H -1.08 -1.56 -0.07
H -0.37 1.14 -1.31
H -0.11 -0.39 -2.11
H -2.57 -0.88 -2.03
H -2.26 0.65 -2.85
H -2.84 0.65 -1.19
H -1.51 -0.29 1.96
H 2.98 1.27 2.23

Bond lengths, start to saddle to product (Å; atoms in order): C8–Br10 1.97, 2.83, 4.05; O9–H20 0.96, 1.02, 1.91; Br10–H20 2.90, 2.12, 1.43


CB1CC(C)(S)O1 → CB(S)CC(C)=O

Reactant (Å):
C 2.50 -0.85 -0.17
B 1.00 -0.44 -0.17
C -0.41 -1.07 0.19
C -0.88 0.34 -0.22
C -1.43 1.22 0.88
S -1.92 0.29 -1.68
O 0.49 0.77 -0.54
H 2.64 -1.81 -0.68
H 3.13 -0.10 -0.64
H 2.84 -1.00 0.85
H -0.77 -1.87 -0.46
H -0.62 -1.33 1.23
H -1.51 2.25 0.53
H -0.77 1.19 1.74
H -2.42 0.87 1.17
H -1.99 1.61 -1.86

Transition state (Å), 31.7 kcal/mol above it:
C 2.19 -0.78 -0.90
B 0.79 -0.40 -0.32
C -0.29 -1.04 0.72
C -0.68 0.40 0.51
C -1.83 1.21 0.99
S -0.81 -0.05 -1.65
O 0.54 0.95 0.38
H 2.14 -1.71 -1.47
H 2.58 -0.01 -1.56
H 2.90 -0.93 -0.09
H -1.01 -1.80 0.44
H 0.10 -1.17 1.73
H -1.85 2.18 0.51
H -1.69 1.35 2.07
H -2.76 0.68 0.83
H -0.44 1.19 -2.01

Product (Å), at -1.8 kcal/mol:
C 1.92 -0.30 -0.90
B 0.39 -0.51 -1.13
C -0.63 -0.58 0.08
C -0.74 0.78 0.75
C -1.45 0.83 2.08
S -0.30 -0.77 -2.76
O -0.27 1.77 0.23
H 2.43 -1.27 -0.99
H 2.37 0.35 -1.65
H 2.15 0.10 0.09
H -1.64 -0.87 -0.21
H -0.31 -1.31 0.82
H -1.57 1.86 2.39
H -0.86 0.29 2.82
H -2.42 0.34 2.00
H 0.82 -0.64 -3.47

Changing bonds at start, saddle and product (Å; atoms numbered as listed): B2–O7 1.37, 1.55, 2.74; C4–S6 1.80, 2.21, 3.86; B2–S6 3.37, 2.11, 1.79


CC(N)O[SiH3] → CC=O.N[SiH3] (loss of acetaldehyde)

Reactant (Å):
C -1.33 1.04 -0.85
C -0.04 0.57 -0.22
N -0.05 0.56 1.24
O 0.21 -0.74 -0.68
Si 1.26 -1.71 0.14
H -1.55 2.07 -0.55
H -1.26 0.99 -1.93
H -2.15 0.40 -0.53
H 0.78 1.22 -0.52
H 0.20 1.45 1.62
H -0.96 0.30 1.59
H 2.50 -0.98 0.48
H 1.57 -2.79 -0.81
H 0.70 -2.30 1.36

Transition state (Å), 36.6 kcal/mol above it:
C -1.23 1.25 -1.01
C 0.06 0.52 -0.72
N -0.08 -0.06 1.04
O 0.28 -0.61 -1.24
Si 1.11 -1.39 0.71
H -1.39 2.08 -0.32
H -1.17 1.64 -2.02
H -2.07 0.55 -0.97
H 0.91 1.20 -0.55
H 0.11 0.49 1.87
H -1.03 -0.40 1.09
H 2.36 -0.81 0.20
H 0.60 -2.64 0.14
H 1.44 -1.76 2.12

Product (Å), at +18.7 kcal/mol:
C -1.24 1.22 -1.51
C 0.05 0.47 -1.51
N -0.09 -0.13 1.61
O 0.18 -0.67 -1.90
Si 1.13 -1.32 1.38
H -1.45 1.56 -0.49
H -1.15 2.11 -2.14
H -2.05 0.59 -1.88
H 0.93 1.03 -1.14
H 0.12 0.67 2.19
H -1.02 -0.46 1.83
H 2.26 -0.69 0.68
H 0.55 -2.41 0.58
H 1.66 -1.90 2.64

Changing bonds at start, saddle and product (Å; atoms numbered as listed): C2–N3 1.45, 1.86, 3.18; O4–Si5 1.65, 2.26, 3.48; N3–Si5 2.83, 1.82, 1.73